[1,5] shift of a group, calculated barrier and reaction energy (gas phase, electronic energies; closed-shell steps only)

barrier, reaction energy in kcal/mol
N/N=N/C(Br)=C1\CN1 → N=C1CN(N)N=C1Br: 30 ± 1, -36 ± 1
C=C(Br)/C(F)=C1\NO1 → O=C1NCC(Br)=C1F: 13 ± 2, -92 ± 1
CC1=C(N)C(C)N=C1[SiH3] → Cc1c(N)cn(C)c1[SiH3]: 57 ± 1, -4 ± 1
N=C1CCC(Cl)C=N1 → ClNC1=NC=CCC1: 70 ± 2, 27 ± 1
C/C=C/C=C=C(C)O → CC(C)/C=C\C#CO: 85 ± 1, 13 ± 1
CN/C(=C\N=C\Cl)OC → COC(=N)/C=N\C(C)Cl: 68 ± 1, -10 ± 1